Easiest reactions found, calculated (gas phase, no zero-point energy; relative to the pair in contact; products in contact; ±0.8 kcal/mol)

reactant: C=[N+]([O-])[O-].CC(=O)OC(=O)CS
product: C=[N+]([O-])O.CC(=O)OC(=O)C[S-]
barrier: 10.3 kcal/mol
reaction energy: 4.9 kcal/mol

reactant: C=[N+]([O-])[O-].CC(=O)OC(=O)CS
product: C=[N+]([O-])OCC(=O)S.CC(=O)[O-]
barrier: 36.5 kcal/mol
reaction energy: 17.3 kcal/mol

reactant: CS(=O)C1=[C-]C1.F
product: C=CC#S(C)=O.[F-]
barrier: 25.4 kcal/mol
reaction energy: 13.6 kcal/mol